Calculated reactions, lowest barriers found (gas phase, electronic energies; relative to the pair in contact; products in contact)

Reactions of C[S-].O=C=NCCc1ccccc1
* CS/C([O-])=N\CCc1ccccc1, reaction energy -6.8 ± 0.9 kcal/mol, Ea = 4.3 ± 0.9 kcal/mol
* CSCCc1ccccc1.N#C[O-], reaction energy -16.1 ± 0.9 kcal/mol, Ea = 23.3 ± 0.9 kcal/mol

Reactions of C=CCCN=C=O.[BH4-]
* [BH3-]N(C=O)CCC=C, reaction energy -32.1 ± 0.6 kcal/mol, Ea = 20.0 ± 0.6 kcal/mol
* [BH3-]O/C=N/CCC=C, reaction energy -23.6 ± 0.6 kcal/mol, Ea = 21.7 ± 0.6 kcal/mol
* B.CC1CCN=C1[O-], reaction energy -1.7 ± 0.6 kcal/mol, Ea = 34.2 ± 0.6 kcal/mol
* [BH3-]CCCCN=C=O, reaction energy -22.4 ± 0.6 kcal/mol, Ea = 64.0 ± 0.6 kcal/mol
* [BH2-]=NCCC=C.[C-]#[O+].[H][H], reaction energy 14.6 ± 0.6 kcal/mol, Ea = 64.5 ± 2.1 kcal/mol
* O=C=NCCC1[BH2-]C1.[H][H], reaction energy 4.5 ± 0.6 kcal/mol, Ea = 71.4 ± 0.6 kcal/mol

Reactions of C=[O+]C.CC(=O)CCN=C=O
* C=O.C[O+]=C=NCCC(C)=O, reaction energy 14.0 ± 0.8 kcal/mol, Ea = 54.4 ± 0.8 kcal/mol